Calculated relative energies of isomers, kJ/mol (gas phase, no zero-point energy; best shapes found; machine-learned potential, ±1.8 kJ/mol)

| isomer | energy |
|---|---|
| C[C@H]1C(=O)[C@H](C)C1=C=C=C=O | 0 |
| CC1=C(O)C(C)C1=C=C=C=O | 40 |
| C/C(C=O)=C1\C(=C=C=O)C1C | 67 |